Computed reactions and their energies (gas phase, electronic energies; products apart, ions in contact; closed-shell steps only; ±2 kJ/mol)

reaction, reaction energy (kJ/mol)
CC(C=O)C(N)=C=O -> CC1=C(N)C(=O)OC1 | -163
CC(C=O)C(N)=C=O -> C[C@@H]1C(=C=O)N[C@H]1O | 66
CC(C=O)C(N)=C=O -> C/C(C=O)=C(\N)C=O | -74
CC(C=O)C(N)=C=O -> CC(C=N)C=O.[C-]#[O+] | -32
CC(C=O)C(N)=C=O -> C=CC(N)=C=O.C=O | 121
[O-]/C=C/c1ccccc1 -> O/C=[C-]/c1ccccc1 | 162
[O-]/C=C/c1ccccc1 -> O/[C-]=C/c1ccccc1 | 172
[O-]/C=C/c1ccccc1 -> C#C.[O-]c1ccccc1 | 150